Computed reactions and barriers (gas phase, no zero-point energy; reactants and products apart; machine-learned potential, ±0.6 kcal/mol)

reactant: C[C@]1(F)[C@@H](C[NH2:2])[C:1]1=S
product: C[C@]1(F)[C@H]2C[NH2+:2][C@:1]21[S-]
bonds: formed C1–N2
barrier: 15.6 kcal/mol
reaction energy: 11.8 kcal/mol

reactant: C[C@:1]1([F:2])[C:3](=S)[C@H:4]1CN
product: C/[C:1]([C:3](=S)[F:2])=[CH:4]/CN
bonds: broken C1–F2, C3–C4; formed F2–C3
barrier: 40.9 kcal/mol
reaction energy: -24.4 kcal/mol

reactant: C[C@@:1]1([F:2])C(=S)[C@@H:3]1[CH2:4][NH2:5]
product: C[C:1]1=[CH:3]C1=S.[CH2:4]=[NH:5].[FH:2]
bonds: broken C1–F2, C3–C4, N5–H6; formed F2–H6
barrier: 44.4 kcal/mol
reaction energy: 33.2 kcal/mol

reactant: C[C@]1(F)[C:1](=S)[C@H:2]1[CH2:3]N
product: CC(F)([CH:1]=S)/[CH:2]=[CH:3]\N
bonds: broken C1–C2, C3–H4; formed C1–H4
barrier: 45.7 kcal/mol
reaction energy: -24.2 kcal/mol

reactant: C[C@]1(F)C(=[S:1])[C@H:2]1CN
product: CC1(F)C([SH:1])=[C:2]1CN
bonds: broken C2–H3; formed S1–H3
barrier: 61.2 kcal/mol
reaction energy: 3.2 kcal/mol


reactant: CC(F)(CF)[SH:3].OC1(Br)N[C:2]1=[CH2:1]
product: C[C@](F)(CF)[S:3][C@@:2]1([CH3:1])N[C@]1(O)Br
bonds: broken S3–H4; formed C1–H4, C2–S3
barrier: 42.5 kcal/mol
reaction energy: -35.1 kcal/mol